Computed barriers and reaction energies (electronic energies, gas phase; relative to separate molecules; products apart, ions in contact; closed-shell steps only; from a machine-learned potential)

reactant: O=C(O)C[N:1]=[N+]=[N-:2].[PH3:3]
product: O=C(O)C[N:1](N=[NH:2])[PH2:3]
bonds: broken P3-H4; formed N1-P3, N2-H4
reaction energy: -72 ± 2 kJ/mol
barrier: 148 ± 2 kJ/mol

reactant: [N-]=[N+]=NC[C:1](=O)[OH:2].[PH3:3]
product: [N-]=[N+]=NC[C:1](=O)[PH2:3].[OH2:2]
bonds: broken C1-O2, P3-H4; formed C1-P3, O2-H4
reaction energy: +44 ± 2 kJ/mol
barrier: 259 ± 2 kJ/mol

reactant: C[Si-:2]1(C)(C)OOC(=O)[CH2:1]1
product: C[Si:2](C)(C)OOC([O-])=[CH2:1]
bonds: broken C1-Si2
reaction energy: +27 ± 3 kJ/mol
barrier: 51 ± 3 kJ/mol

reactant: C[SH:3].SCC[CH:1]=[CH2:2]
product: C[S:3][CH:1](CCS)[CH3:2]
bonds: broken S3-H4; formed C1-S3, C2-H4
reaction energy: -100 ± 2 kJ/mol
barrier: 186 ± 2 kJ/mol

reactant: C[SH:3].SCC[CH:1]=[CH2:2]
product: C[S:3][CH2:2][CH2:1]CCS
bonds: broken S3-H4; formed C1-H4, C2-S3
reaction energy: -95 ± 2 kJ/mol
barrier: 204 ± 2 kJ/mol

reactant: C[N:3]=[N+]=[N-:4].C[S:1](=O)(CN=[N+]=[N-])=[O:2]
product: C[S:1]1(=O)(CN=[N+]=[N-])[O:2][N:3](C)N=[N:4]1
bonds: formed S1-N4, O2-N3
reaction energy: +268 ± 4 kJ/mol
barrier: 320 ± 4 kJ/mol

reactant: C[SH:1].[N-]=[N+:3]=[NH:2]
product: C[S:1][N+:3](=[N-])[NH2:2]
bonds: broken S1-H4; formed S1-N3, H4-N2
reaction energy: +66 ± 1 kJ/mol
barrier: 174 ± 2 kJ/mol

reactant: C[SH:1].N=[N+]=[N-:2]
product: C[S-:1].N=[N+]=[NH:2]
bonds: broken S1-H3; formed H3-N2
reaction energy: +233 ± 9 kJ/mol
barrier: 244 ± 9 kJ/mol

reactant: N=[N+]=[N-:3].[CH3:1][SH:2]
product: N=[N+]=[N:3][CH3:1].[SH-:2]
bonds: broken C1-S2; formed C1-N3
reaction energy: +267 ± 8 kJ/mol
barrier: 287 ± 8 kJ/mol

reactant: [CH3:1][SH:2].[N+](=[NH:3])=[N-:4]
product: [N+](=[N-:3])=[N:4][CH3:1].[SH2:2]
bonds: broken C1-S2, N3-H5; formed C1-N4, S2-H5
reaction energy: +13 ± 1 kJ/mol
barrier: 339 ± 9 kJ/mol

reactant: C(=[O:2])[O:3][OH:4].NC(=O)C[SH:1]
product: C([OH:2])=[O:3].NC(=O)C[SH:1]=[O:4]
bonds: broken O3-O4, O4-H5; formed S1-O4, O2-H5
reaction energy: -174 ± 3 kJ/mol
barrier: 48 ± 3 kJ/mol

reactant: O=C(CS)[NH2:1].OO[CH:3]=[O:2]
product: O=C(CS)[NH:1][CH:3](OO)[OH:2]
bonds: broken N1-H4; formed N1-C3, H4-O2
reaction energy: -1 ± 3 kJ/mol
barrier: 211 ± 3 kJ/mol